Calculated relative energies of isomers, kJ/mol (gas phase, no zero-point energy; best shapes found; from a machine-learned potential, ±1.8 kJ/mol)

isomer,energy
C[C@@]1(Cl)CO[C@@H](N)N1,0
CC1(Cl)COCNN1,86
C=NNC(C)(Cl)CO,115

isomer,energy
O=C=CP1CCCOO1,0
OC#CP1CCCOO1,130
O=C=C=PCCCOO,168
C=CCOOP=C=CO,195

isomer,energy
CC1=[NH+]CCO1,0
CC(=O)CC=[NH2+],36
C=C/[NH+]=C(/C)O,54
C/C=[NH+]\C(C)=O,64
CC1=[NH+]C(C)O1,92
C=C(O)/[NH+]=C\C,107

isomer,energy
CCC(Br)OP,0
CC(CBr)OP,5
CC(Br)COP,10